Easiest reactions found, calculated (electronic energies, gas phase; products apart; ±0.03 eV)

reaction, barrier, reaction energy (eV)
C[C@H](O)N(C)[C@@](C)(O)NN -> CC=O.CNC(C)(O)NN | 1.66 | 0.39
C[C@H](O)N(C)[C@@](C)(O)NN -> C/C(O)=N/N.CNC(C)O | 2.17 | 0.00